Calculated reactions, lowest barriers found (gas phase, electronic energies; reactants and products apart; closed-shell steps only)

CS/C(Cl)=C/O.C[C@@]1(O)N[C@@H]1F
  CS[C@@H](Cl)[C@H](O)N1[C@H](F)[C@]1(C)O   energy change -18 ± 1 kcal/mol, barrier 46 ± 1 kcal/mol
  CS[C@@H](Cl)[C@H](O)O[C@]1(C)N[C@@H]1F   energy change -14 ± 1 kcal/mol, barrier 52 ± 1 kcal/mol
  CS[C@H](Cl)[C@@H](O)O[C@]1(C)N[C@@H]1F   energy change -14 ± 1 kcal/mol, barrier 52 ± 1 kcal/mol
  CS[C@](Cl)(CO)N1[C@H](F)[C@]1(C)O   energy change -10 ± 1 kcal/mol, barrier 63 ± 1 kcal/mol

---

C#COCN.COC(C)=S
  C.C#COCNC(=S)OC   energy change -6 ± 1 kcal/mol, barrier 84 ± 1 kcal/mol

---

CO[SiH2]C(C)OC
  C=C[SiH2]OC.CO   energy change +13 ± 1 kcal/mol, barrier 65 ± 1 kcal/mol
  CC[SiH](OC)OC   energy change -48 ± 1 kcal/mol, barrier 67 ± 1 kcal/mol
  C=O.COC(C)[SiH3]   energy change +48 ± 1 kcal/mol, barrier 81 ± 1 kcal/mol
  C.COC(C)[SiH]=O   energy change +17 ± 1 kcal/mol, barrier 89 ± 1 kcal/mol

---

C=C=C1OC1=S.CN1CC(=S)O1
  C=C=C(C(=O)[S-])[N+]1(C)CC(=S)O1   energy change -32 ± 1 kcal/mol, barrier 0 ± 1 kcal/mol
  C#C[C@@]1([C@@]2(S)CN(C)O2)OC1=S   energy change -17 ± 1 kcal/mol, barrier 34 ± 1 kcal/mol

---

CN[C@@H](S)[C@]12CC[C@H]1C2
  C[NH2+][C@@H]([S-])[C@]12CC[C@H]1C2   energy change +18 ± 1 kcal/mol, barrier 29 ± 1 kcal/mol
  C/N=C/[C@]12CC[C@H]1C2.S   energy change +17 ± 1 kcal/mol, barrier 35 ± 1 kcal/mol
  C=CCC(=C)C(S)NC   energy change -9 ± 1 kcal/mol, barrier 69 ± 2 kcal/mol

---

C[C@@H]1CC[C@]1(CN)SN
  CC1CC/C1=C\N.NS   energy change +24 ± 1 kcal/mol, barrier 59 ± 1 kcal/mol

---

N#CC1=NNS1.O[C@@H]1C[C@]12CN2
  N#C/C=N/NSN1C[C@]12C[C@H]2O   energy change -20 ± 1 kcal/mol, barrier 38 ± 1 kcal/mol
  N#C/C([S-])=N/[NH+]1C(O)CC12CN2   energy change -50 ± 1 kcal/mol, barrier 50 ± 1 kcal/mol

---

CC1CC=C(F)CO1
  C=CC/C=C(/F)CO   energy change +17 ± 1 kcal/mol, barrier 72 ± 1 kcal/mol
  C/C=C/C=C(/F)CO   energy change +11 ± 1 kcal/mol, barrier 76 ± 1 kcal/mol
  C/C=C\C=C(\F)CO   energy change +12 ± 1 kcal/mol, barrier 79 ± 1 kcal/mol
  C=C(F)CCC(C)=O   energy change -5 ± 1 kcal/mol, barrier 80 ± 1 kcal/mol
  CC1CC=C=CO1.F   energy change +52 ± 1 kcal/mol, barrier 98 ± 1 kcal/mol

---

CO[C@@H]1NOCC[C@H]1F
  COC(=N)C(F)CCO   energy change -38 ± 1 kcal/mol, barrier 63 ± 2 kcal/mol
  COC1C=CCON1.F   energy change +16 ± 1 kcal/mol, barrier 67 ± 1 kcal/mol
  COC1=CCCON1.F   energy change +12 ± 1 kcal/mol, barrier 73 ± 1 kcal/mol
  CO.FC1=CNOCC1   energy change +23 ± 1 kcal/mol, barrier 85 ± 1 kcal/mol
  C=C[C@@H](F)[C@@H](NO)OC   energy change +15 ± 1 kcal/mol, barrier 85 ± 1 kcal/mol
  CO[C@@H]1N[C@H](O)C[C@H]1F   energy change -37 ± 1 kcal/mol, barrier 89 ± 2 kcal/mol

---

CCC1=CC=NCC1(C)C
  CCC1C=CN=CC1(C)C   energy change +4 ± 1 kcal/mol, barrier 44 ± 1 kcal/mol
  C=N/C=C\C(CC)=C(C)C   energy change +24 ± 1 kcal/mol, barrier 48 ± 1 kcal/mol
  C[C@@H]1[C@@H]2C=NCC(C)(C)[C@H]12   energy change +11 ± 1 kcal/mol, barrier 69 ± 2 kcal/mol

---

CC(C)(O)CCC(N)(F)CS
  CC(C)(O)CCC(=N)CS.F   energy change +18 ± 1 kcal/mol, barrier 45 ± 1 kcal/mol
  CC(C)(O)CC/C(N)=C/S.F   energy change +17 ± 1 kcal/mol, barrier 72 ± 1 kcal/mol
  CC(C)=CCC(N)(F)CS.O   energy change +14 ± 1 kcal/mol, barrier 75 ± 1 kcal/mol
  CC(C)(O)C[CH-]C([NH3+])(F)CS   energy change +72 ± 1 kcal/mol, barrier 76 ± 1 kcal/mol
  C=S.CC(C)(O)CCC(N)F   energy change +29 ± 1 kcal/mol, barrier 86 ± 1 kcal/mol
  CC(C)(O)CCC(=N)F.CS   energy change +20 ± 1 kcal/mol, barrier 97 ± 1 kcal/mol

---

C=C(C)BO.O=NC(=O)Cl
  CC12C[O+]1N=C(Cl)O[BH-]2O   energy change -6 ± 1 kcal/mol, barrier 16 ± 1 kcal/mol
  C=C(C)B(O)OC(Cl)N=O   energy change -47 ± 1 kcal/mol, barrier 23 ± 1 kcal/mol
  C=C(BO)CC(O)(Cl)N=O   energy change -15 ± 1 kcal/mol, barrier 23 ± 1 kcal/mol